Lowest calculated barriers found (electronic energies, gas phase; reactants and products apart; closed-shell steps only; ±4 kJ/mol)

CC1BOCO1.COC1(F)NS1

| product | barrier (kJ/mol) | reaction energy (kJ/mol) | kind |
|---|---|---|---|
| C.C[C@@H]1OCOB1O[C@@]1(F)NS1 | 263 | -203 |  |